Computed reactions, easiest found (gas phase, no zero-point energy)

FC1(Cl)NO1
→ O=C(F)NCl: barrier 35.4 ± 2.0 kcal/mol, ΔE -42.4 ± 0.3 kcal/mol
→ O=C(Cl)NF: barrier 55.6 ± 2.0 kcal/mol, ΔE -11.5 ± 0.3 kcal/mol